Loss of hydrogen chloride: 13 computed examples (gas phase, no zero-point energy; products apart; closed-shell steps only; from a machine-learned potential)

barrier, reaction energy in kcal/mol
C=CNNC(S)(Cl)C#CO>>C=CN/N=C(\S)C#CO.Cl  10.4 ± 0.7  -0.4 ± 0.7
CC(C)[C@@](C)(O)[C@@](C)(Cl)C[SiH3]>>C/C(=C\[SiH3])C(C)(O)C(C)C.Cl  36.9 ± 0.8  +14.5 ± 0.8
CC(C)C(=N)Cl>>CC(C)C#N.Cl  37.0 ± 0.4  +3.9 ± 0.4
C[C@]1(Cl)N[C@@H](N)C[C@@]1(C)F>>CC1=N[C@@H](N)C[C@@]1(C)F.Cl  43.4 ± 0.7  +11.2 ± 0.7
CCO[C@@](Cl)(Br)[C@H]1S[C@@H]1Br>>CCO/C(Br)=C1/SC1Br.Cl  46.9 ± 0.7  +27.2 ± 0.7
CC(Cl)(C=O)CCN>>C=C(C=O)CCN.Cl  54.1 ± 0.6  +16.4 ± 0.6
CNCOCN(C)Cl>>C/N=C\OCNC.Cl  57.9 ± 2.1  -17.6 ± 0.6
C[C@H](CCl)[C@@H](C)S>>C=C(C)C(C)S.Cl  60.2 ± 0.5  +17.2 ± 0.5
CC[C@@](Cl)(/C(O)=C/F)[C@H](N)F>>C/C=C(\C(O)=C\F)C(N)F.Cl  61.0 ± 0.8  +17.4 ± 0.8
NC(CCl)CC#CCl>>C=C(N)CC#CCl.Cl  62.0 ± 0.6  +13.9 ± 0.6
N/C(Cl)=C(Cl)\C=C\O>>Cl.NC(Cl)=C=CC=O  64.4 ± 0.6  +24.5 ± 0.6
O=C1OCCNCC1Cl>>Cl.O=C1C=CNCCO1  69.6 ± 0.6  +6.0 ± 0.6
COC(=O)/C=C/CCl>>C=C=CC(=O)OC.Cl  77.4 ± 0.6  +29.3 ± 0.6